Calculated reactions, lowest barriers found (gas phase, electronic energies; products apart, ions in contact; closed-shell steps only)

Reactant: CCSC(C)C(N)(N)NO
Product: CCSC(C)C(N)(N)[NH2+][O-]
Reaction energy: 0.66 ± 0.03 eV
Barrier: 2.20 ± 0.03 eV

Reactant: CCSC(C)C(N)(N)NO
Product: CCSC(C)C(=N)N.NO
Reaction energy: 0.47 ± 0.03 eV
Barrier: 2.38 ± 0.03 eV

Reactant: CCSC(C)C(N)(N)NO
Product: CCSC(C)C(=N)NO.N
Reaction energy: 0.37 ± 0.03 eV
Barrier: 2.45 ± 0.03 eV

Reactant: CCSC(C)C(N)(N)NO
Product: C/C=[S+]/CC.N=C(N)N.[OH-]
Reaction energy: 2.39 ± 0.09 eV
Barrier: 2.74 ± 0.09 eV

Reactant: CCSC(C)C(N)(N)NO
Product: C[CH-][S+]1NC(N)(N)C1C.O
Reaction energy: 1.14 ± 0.03 eV
Barrier: 2.96 ± 0.09 eV

Reactant: CCSC(C)C(N)(N)NO
Product: C[CH-][SH+]CC.N=C(N)NO
Reaction energy: 3.00 ± 0.03 eV
Barrier: 3.33 ± 0.03 eV

Reactant: CCC12CN1P2
Product: C=C(CC)N=P
Reaction energy: -0.68 ± 0.02 eV
Barrier: 1.33 ± 0.02 eV

Reactant: CCC12CN1P2
Product: C=NC(=P)CC
Reaction energy: -0.58 ± 0.02 eV
Barrier: 1.80 ± 0.02 eV

Reactant: CCC12CN1P2
Product: C/C=C1/CNP1
Reaction energy: -0.64 ± 0.02 eV
Barrier: 2.91 ± 0.02 eV